[R]CC(CO)CC(C)=O (loss of formaldehyde): computed barriers against R (gas phase, electronic energies; products apart; closed-shell steps only; lowest routes found; machine-learned potential, ±1.7 kJ/mol)

R = aminomethyl: CC(=O)CC(CO)CCN → C=O.CC(=O)CCCCN

R,barrier relative to R = H / kJ/mol,reaction energy / kJ/mol
hydroxy,+13,+85
ethynyl,+14,+84
H,0,+88
methoxy,+4,+84
aminomethyl,+24,+84
(R = H: 393 kJ/mol)